Easiest reactions found, calculated (gas phase, electronic energies; relative to separate molecules; products apart, ions in contact; closed-shell steps only)

COC([O-])(OC)OCCc1ccccc1
1. COC.O=C([O-])OCCc1ccccc1; ΔE = -22.8 ± 0.6 kcal/mol; barrier 58.8 ± 0.6 kcal/mol
C=C=C1CC1OCON
1. C=CC1=CC1.NOC=O; ΔE = -8.6 ± 0.6 kcal/mol; barrier 50.9 ± 0.7 kcal/mol
2. C=C=C=C(C)OCON; ΔE = -12.7 ± 0.6 kcal/mol; barrier 62.7 ± 2.2 kcal/mol
3. C=C=C1C=C1.NOCO; ΔE = 36.4 ± 0.6 kcal/mol; barrier 79.4 ± 0.7 kcal/mol
Cc1coc(O)c1.NC1=CCC=C1
1. C[C@]12C=C(O)O[C@H]1[C@@H]1C[C@H]2C=C1N; ΔE = -18.3 ± 0.9 kcal/mol; barrier 24.4 ± 1.0 kcal/mol  ([4+2] cycloaddition)
BrOC1C=C1.CC(O)(S)CN
1. C[C@](O)(CN)S[C@H]1C[C@@H]1OBr; ΔE = -44.5 ± 0.8 kcal/mol; barrier 47.5 ± 0.9 kcal/mol  (addition)
2. C[C@](S)(CN)O[C@H]1C[C@@H]1OBr; ΔE = -33.0 ± 0.8 kcal/mol; barrier 49.0 ± 0.8 kcal/mol  (addition)
C=NC[C@]1(N)CC[C@H]1C
1. C=NC.CC1CCC1=N; ΔE = 20.3 ± 0.6 kcal/mol; barrier 55.5 ± 0.6 kcal/mol
2. C[C@@H]1CC[C@@]12CNCN2; ΔE = -6.5 ± 0.6 kcal/mol; barrier 57.1 ± 0.6 kcal/mol
3. C=NC.CC1CC=C1N; ΔE = 25.5 ± 0.6 kcal/mol; barrier 58.5 ± 0.7 kcal/mol
4. C=N/C=C(\N)CCCC; ΔE = -12.1 ± 0.6 kcal/mol; barrier 81.0 ± 2.1 kcal/mol
C=C1NCN1C
1. C=C([NH-])[N+](=C)C; ΔE = 23.9 ± 0.5 kcal/mol; barrier 44.0 ± 0.4 kcal/mol  (ring opening)
2. C=[NH+]C(=C)[N-]C; ΔE = 24.4 ± 0.4 kcal/mol; barrier 44.1 ± 0.4 kcal/mol  (ring opening)
3. CC1=NCN1C; ΔE = -8.7 ± 0.4 kcal/mol; barrier 68.9 ± 0.4 kcal/mol  ([1,3] hydrogen shift)
NC(CBr)(OCF)N1CC1
1. N/C(=C\Br)N1CC1.OCF; ΔE = 20.2 ± 0.7 kcal/mol; barrier 38.7 ± 0.7 kcal/mol
2. C1CN1.N=C(CBr)OCF; ΔE = 15.9 ± 0.7 kcal/mol; barrier 52.2 ± 0.7 kcal/mol
3. NC(Br)(CN1CC1)OCF; ΔE = 2.6 ± 0.7 kcal/mol; barrier 55.1 ± 0.8 kcal/mol
4. N/C(CBr)=N/CCOCF; ΔE = -18.8 ± 0.7 kcal/mol; barrier 62.7 ± 0.7 kcal/mol
5. [NH3+]C([CH-]Br)(OCF)N1CC1; ΔE = 61.6 ± 0.7 kcal/mol; barrier 70.5 ± 0.7 kcal/mol  ([1,3] hydrogen shift)
6. CBr.N=C(OCF)N1CC1; ΔE = 15.0 ± 0.7 kcal/mol; barrier 80.6 ± 0.7 kcal/mol  (loss of bromomethane)
CC(Cl)(CCF)NCN
1. C/C(CCF)=[NH+]/CN.[Cl-]; ΔE = 5.5 ± 0.6 kcal/mol; barrier 15.2 ± 0.6 kcal/mol  (dissociation)
2. C/C(=C\CF)NCN.Cl; ΔE = 18.7 ± 0.6 kcal/mol; barrier 23.9 ± 0.6 kcal/mol  (loss of hydrogen chloride)
3. C=N.CC(N)(Cl)CCF; ΔE = 16.7 ± 0.6 kcal/mol; barrier 62.8 ± 0.6 kcal/mol
4. C=CC(C)(Cl)NCN.F; ΔE = 14.7 ± 0.6 kcal/mol; barrier 65.9 ± 0.6 kcal/mol  (loss of hydrogen fluoride)
C1N[C@H]2O[C@@H]12
1. [CH]NCC=O; ΔE = 7.3 ± 0.3 kcal/mol; barrier 26.0 ± 0.3 kcal/mol
2. C=[NH+]/C=C/[O-]; ΔE = -12.6 ± 0.4 kcal/mol; barrier 26.4 ± 0.3 kcal/mol
3. O=C1CNC1; ΔE = -25.8 ± 0.3 kcal/mol; barrier 29.3 ± 0.4 kcal/mol
4. O=CC1CN1; ΔE = -22.8 ± 0.3 kcal/mol; barrier 44.4 ± 0.4 kcal/mol
5. OC1C=NC1; ΔE = -15.0 ± 0.3 kcal/mol; barrier 58.9 ± 0.4 kcal/mol
6. OC1C=[NH+][CH-]1; ΔE = 27.2 ± 0.3 kcal/mol; barrier 60.7 ± 0.3 kcal/mol
7. N=CCC=O; ΔE = -36.4 ± 0.3 kcal/mol; barrier 67.4 ± 0.4 kcal/mol
C=C(Cl)CO.NC(=O)CCBr
1. CC(Cl)(CO)OC(=N)CCBr; ΔE = -6.2 ± 0.8 kcal/mol; barrier 43.3 ± 0.8 kcal/mol  (addition)
2. N=C(CCBr)OCC(Cl)CO; ΔE = -4.2 ± 0.8 kcal/mol; barrier 43.5 ± 0.8 kcal/mol  (addition)
3. CC(Cl)(CO)NC(=O)CCBr; ΔE = -23.5 ± 0.8 kcal/mol; barrier 66.9 ± 0.8 kcal/mol  (addition)
4. NC(=O)C[C@H](Br)C[C@H](Cl)CO; ΔE = -27.4 ± 0.8 kcal/mol; barrier 87.9 ± 0.8 kcal/mol  (addition)
CC1(C)C[C@H]2O[C@@H]1SS2
1. CC(C)(C=O)CC=S=S; ΔE = 15.2 ± 0.6 kcal/mol; barrier 28.9 ± 0.6 kcal/mol
2. CC1(C)C=COC1SS; ΔE = 12.4 ± 0.6 kcal/mol; barrier 43.3 ± 0.7 kcal/mol
3. C[C@@H]1O[C@@H]2C[C@@]1(C)SS2; ΔE = -2.2 ± 0.6 kcal/mol; barrier 70.8 ± 0.6 kcal/mol
4. CC(C)(C=S)CC1OS1; ΔE = 44.1 ± 0.6 kcal/mol; barrier 75.3 ± 2.1 kcal/mol
5. C.CC1=C[C@H]2O[C@@H]1SS2; ΔE = 20.9 ± 0.6 kcal/mol; barrier 89.5 ± 2.1 kcal/mol  (loss of methane)
N#Cc1ccc(C(CO)CO)cc1
1. C=O.N#CC1=CC/C(=C\CO)C=C1; ΔE = 51.4 ± 0.9 kcal/mol; barrier 64.1 ± 0.9 kcal/mol  (loss of formaldehyde)
2. C=C(CO)c1ccc(C#N)cc1.O; ΔE = 10.7 ± 0.9 kcal/mol; barrier 71.5 ± 0.9 kcal/mol  (loss of water)
3. N#CC1=CC=C2[C@H](CO)CO[C@@H]2C1; ΔE = 24.5 ± 0.9 kcal/mol; barrier 85.6 ± 1.0 kcal/mol
4. N#CC1=C[C@H]2OC[C@H](CO)[C@@H]2C=C1; ΔE = 32.0 ± 0.9 kcal/mol; barrier 91.1 ± 0.9 kcal/mol
5. C=O.N#Cc1ccc(CCO)cc1; ΔE = 19.6 ± 0.9 kcal/mol; barrier 93.0 ± 0.9 kcal/mol  (loss of formaldehyde)